Ring opening, calculated barrier and reaction energy (gas phase, no zero-point energy; closed-shell steps only; machine-learned potential)

(barrier, reaction energy; kcal/mol)
N=C[C@@]12NC(=O)[C@@H]1O2 | N=Cc1[nH+]c([O-])co1 | 33.8 ± 2.1 | -24.6 ± 0.6
NOC1=COO1 | NOC(=O)C=O | 10.2 ± 2.1 | -102.7 ± 0.4
BrC1C=CS1 | S=C/C=C/Br | 22.2 ± 0.4 | -6.0 ± 0.4
C1=NCC=C2OCSPC=12 | C=CC1=C(C#N)PSCO1 | 10.3 ± 0.8 | -50.0 ± 0.7
C[C@@]1(CCl)C=C(CS)[C@@H]1N | C/C(=C/C(=C/N)CS)CCl | 24.6 ± 0.7 | -11.2 ± 0.7
NC1=CNC=C=C1 | C#C/C=C(/N)C=N | 27.5 ± 0.5 | -6.0 ± 0.5
C=C1SN[C@@H]2N[C@]12C | C=C1SNC=[NH+][C-]1C | 48.9 ± 2.1 | 13.7 ± 0.6
CC1C=NC1=S | C/C=C\N=C=S | 27.8 ± 0.4 | -25.9 ± 0.4
CC[C@@]1([C@@H](C)N)O[C@@H]1C | C[CH-]/[O+]=C(/CC)C(C)N | 59.7 ± 2.1 | 46.9 ± 0.6
CNC1=C(C)C1S | CN[C]/C(C)=C\S | 30.2 ± 0.5 | -2.1 ± 0.5